Calculated reactions, lowest barriers found (gas phase, electronic energies; products apart, ions in contact; closed-shell steps only; from a machine-learned potential)

reaction, barrier, reaction energy (kJ/mol)
CPC1(C#N)CCO1 -> C/P=C(\C#N)CCO | 207 ± 2 | -66 ± 2
CPC1(C#N)CCO1 -> C=C(C#N)PC.C=O | 212 ± 9 | +33 ± 2
CPC1(C#N)CCO1 -> C=C.CPC(=O)C#N | 282 ± 2 | +38 ± 2
CPC1(C#N)CCO1 -> CP1C(=N)C12CCO2 | 353 ± 9 | +117 ± 2
C=NNOCC(=C)C -> C=C(C)C=O.CN=N | 139 ± 2 | -104 ± 2
C=NNOCC(=C)C -> C=C(C)C[O-].C=[N+]=N | 212 ± 9 | +207 ± 9
C=NNOCC(=C)C -> C=C(C)COCN=N | 221 ± 9 | -98 ± 2
C=NNOCC(=C)C -> C=C(C)CO/N=N/C | 244 ± 2 | -56 ± 2
C=C=C1CC=CC1(C)Cl -> C#CC1=C(C)C=CC1.Cl | 156 ± 3 | +46 ± 3
C=C=C1CC=CC1(C)Cl -> C=C(Cl)/C=C\CC#CC | 247 ± 3 | +86 ± 3
C1=NC(C2=CC2)CO1 -> C=C1[C@H]2CO[C@H]3[C@@H]1N32 | 202 ± 9 | -10 ± 2
C1=NC(C2=CC2)CO1 -> C1=CC12C1COCN12 | 256 ± 3 | +124 ± 2
C1=NC(C2=CC2)CO1 -> C=C/C=C1/COC=N1 | 267 ± 2 | -168 ± 2
C1=NC(C2=CC2)CO1 -> C/C(=N\C=O)C1=CC1 | 278 ± 2 | -9 ± 2
C1=NC(C2=CC2)CO1 -> C1C2=C1[C@H]1N[C@@H]2CO1 | 286 ± 2 | +120 ± 2
C1=NC(C2=CC2)CO1 -> N=COCC=C1C=C1 | 299 ± 9 | +69 ± 2
C1=NC(C2=CC2)CO1 -> [C]1NC(C2=CC2)CO1 | 302 ± 2 | +110 ± 2
CC[C@]1(C)C[C@@]1(P)OC -> CCC(C)(C)C(=P)OC | 278 ± 3 | -61 ± 3
CC[C@](Cl)(Br)[C@@H](C)SC -> Br.CC/C(Cl)=C(/C)SC | 189 ± 3 | +65 ± 3
CC[C@](Cl)(Br)[C@@H](C)SC -> CC[C@](Br)(SC)[C@H](C)Cl | 199 ± 3 | -2 ± 3
CC[C@](Cl)(Br)[C@@H](C)SC -> C/C=C(\Br)C(C)SC.Cl | 209 ± 3 | +61 ± 3
CC[C@](Cl)(Br)[C@@H](C)SC -> Br.C/C=C(/Cl)C(C)SC | 222 ± 3 | +72 ± 3
CC[C@](Cl)(Br)[C@@H](C)SC -> CC/C(Br)=C(\C)SC.Cl | 250 ± 3 | +65 ± 3
CC[C@](Cl)(Br)[C@@H](C)SC -> CS[C@H](C)[C@@](C)(Cl)CBr | 295 ± 3 | -12 ± 3